Calculated reactions, lowest barriers found (gas phase, no zero-point energy; reactants and products apart; ±3 kJ/mol)

NO.O=C(Cl)CC(F)F

| product | reaction energy (kJ/mol) | barrier (kJ/mol) |
|---|---|---|
| Cl.NOC(=O)CC(F)F | -52 | 76 |
| ONC(O)(Cl)CC(F)F | -29 | 134 |
| NOC(O)(Cl)CC(F)F | -29 | 151 |

CC(=C=N)C#N.O/N=C1\CC1S

| product | reaction energy (kJ/mol) | barrier (kJ/mol) |
|---|---|---|
| CC(C#N)(C#N)N(O)[C@H]1C[C@H]1S | -154 | 89 |
| CC(=C=N)C(=N)[C@]1(N=O)C[C@H]1S | -46 | 137 |